[1,2] hydrogen shift: 12 computed examples (electronic energies, gas phase; closed-shell steps only)

(barrier, reaction energy; kJ/mol)
O=C(Cl)C1=CCN1>>[O-]/C(Cl)=C1\CC=[NH+]1  187 ± 2  71 ± 2
BC1=C(C)C(C)N1>>[BH2-]=C1[NH+]=C(C)C1C  159 ± 2  44 ± 2
O=C1CN=NC1=O>>O=C1C=[NH+]N=C1[O-]  245 ± 2  7 ± 2
C=NC(CC)C(=C)OC>>C=[NH+][C-](CC)C(=C)OC  299 ± 3  81 ± 3
C=CC(=O)c1ccns1>>C=C/C([O-])=C1\C=C=[NH+]S1  349 ± 3  183 ± 3
CC(O)C1=NNC1>>CC(O)C1=[NH+][N-]C1  290 ± 2  114 ± 2
C=C1C=CSC1C=O>>C=C1C=C[S+]=C1C[O-]  228 ± 3  226 ± 9
SCC1=CCCN=C1>>SCC1=CCC=[NH+][CH-]1  275 ± 2  96 ± 2
C/C(=N\O)NC(C)O>>C/C(N[O-])=[NH+]/C(C)O  251 ± 2  39 ± 2
CC(O)C1=NNC1>>C[C@H](O)[C@H]1[CH-][NH+]=N1  211 ± 2  109 ± 2
C=NC(CC)C(=C)OC>>[CH]NC(CC)C(=C)OC  347 ± 3  147 ± 3
CN[C@H]1N=CC[C@@]1(C)P(C)C>>CNC1=[NH+][CH-]CC1(C)P(C)C  329 ± 3  163 ± 3